Loss of ethane, calculated (gas phase, no zero-point energy; products apart; closed-shell steps only; machine-learned potential, ±0.03 eV)

(reaction energy; eV)
CC[C@@](O)(CN)[C@@H](C)CF>>CC.CC(CF)/C(O)=C/N  0.69
CCC(C)(OC)PC>>CC.CO/C(C)=P\C  0.79
CCC1(F)NCC=C1O>>CC.Oc1cc[nH]c1F  0.73
CCC1(Br)C=C(F)CO1>>CC.Fc1coc(Br)c1  0.79
CC[C@@]1(S)CC[C@@H](C)[C@H]1C>>CC.C[C@@H]1CCC(=S)[C@@H]1C  0.64
CC[C@@](O)(CN)[C@@H](C)CF>>CC.CC(CF)C(=O)CN  0.49